Isomers, calculated energies in kcal/mol (gas phase, no zero-point energy; best shapes found; from a machine-learned potential, ±0.5 kcal/mol)

C[C@]1(N)CCC[C@@H]1O ≈ C[C@]1(N)CC[C@H](O)C1 < CCCC(C)(N)C=O < CC(N)CCCC=O < C=C(N)C(O)CCC
0.0, 0.0, 5.0, 6.8, 11.5

---

CNC(=O)C=C=O < C/N=C(\O)C=C=O < CNC(O)=C=C=O < C[NH2+]C(=O)C#C[O-]
0.0, 15.6, 19.3, 37.6

---

CC(=N)CCC#N < CC1=C(N=N)CC1 < CC12CCC1=NN2 < CC12CCC1=[NH+][N-]2
0.0, 50.9, 78.7, 91.7

---

C=CC(=C=O)C(=S)NC < C=CC(=C=O)/C(S)=N\C < C=C/C(C=O)=C(\S)N=C
0.0, 16.1, 18.0

---

[O-]/C(=C\[SiH3])CO < CO/C([O-])=C/[SiH3] < [CH2-][OH+]/C([O-])=C/[SiH3]
0.0, 3.1, 72.2

---

C=C1CCC12ONC2=C < C#CC1(ON)CCC1=C < C#CCCC(=C=C)ON
0.0, 10.7, 17.3